Lowest calculated barriers found (gas phase, no zero-point energy; machine-learned potential, ±3 kJ/mol)

O=C=C(CC1CC1)[N+](=O)[O-]

| product | barrier (kJ/mol) | reaction energy (kJ/mol) |
|---|---|---|
| O=C1O[N+]([O-])=C1CC1CC1 | 38 | -1 |
| O=C=C(CC1CC1)ON=O | 311 | +35 |
| O=C=C=[N+]([O-])OCC1CC1 | 338 | +148 |